Computed reactant, transition state and product (gas phase, electronic energies; from a machine-learned potential, ±1.8 kJ/mol)

[C-]#[N+]CCOC → COCCC#N ([1,2] shift of a group)

Start (Å)
C -1.47 2.93 -1.15
N -0.90 1.91 -1.12
C -0.20 0.68 -1.00
C 0.35 0.52 0.42
O 1.07 -0.67 0.55
C 0.24 -1.80 0.78
H 0.63 0.68 -1.71
H -0.88 -0.13 -1.25
H 1.04 1.34 0.63
H -0.48 0.58 1.13
H -0.44 -1.98 -0.05
H -0.35 -1.67 1.69
H 0.90 -2.65 0.89

Saddle point (Å), 163 kJ/mol above the start
C -1.09 2.25 -1.11
N -1.89 1.39 -1.32
C -0.22 0.68 -1.04
C 0.27 0.64 0.39
O 1.12 -0.47 0.56
C 0.43 -1.66 0.87
H 0.54 0.96 -1.76
H -0.68 -0.26 -1.34
H 0.84 1.54 0.61
H -0.58 0.60 1.07
H -0.27 -1.94 0.08
H -0.13 -1.55 1.81
H 1.17 -2.44 0.98

Product (Å), -97 kJ/mol from the start
C -1.46 1.50 -1.27
N -2.33 2.24 -1.41
C -0.36 0.56 -1.04
C 0.12 0.63 0.41
O 1.19 -0.25 0.63
C 0.77 -1.57 0.88
H 0.47 0.81 -1.70
H -0.70 -0.44 -1.29
H 0.48 1.63 0.63
H -0.71 0.41 1.09
H 0.21 -1.99 0.05
H 0.16 -1.62 1.78
H 1.67 -2.17 1.03

Bond lengths, start to saddle to product (Å; atoms in order): N2–C3 1.42, 1.84, 2.62; C1–C3 2.59, 1.80, 1.46


C=C1CC=C1[SiH3] → C=C=C([SiH3])C=C (ring opening)

Start (Å)
C 1.84 0.94 0.18
C 0.94 -0.03 -0.01
C 1.01 -1.53 -0.26
C -0.51 -1.43 -0.29
C -0.54 -0.09 -0.06
Si -1.91 1.15 0.11
H 1.53 1.96 0.35
H 2.90 0.72 0.17
H 1.48 -1.82 -1.20
H 1.43 -2.12 0.55
H -1.28 -2.17 -0.44
H -3.19 0.49 -0.19
H -1.70 2.27 -0.82
H -1.95 1.69 1.48

Saddle point (Å), 166 kJ/mol above the start
C 1.89 1.13 -0.23
C 0.88 0.30 -0.01
C 0.89 -1.80 -0.23
C -0.40 -1.33 -0.52
C -0.47 -0.01 -0.04
Si -1.92 1.02 0.51
H 1.72 2.08 -0.72
H 2.90 0.87 0.05
H 1.41 -2.51 -0.87
H 1.23 -1.76 0.79
H -1.14 -1.84 -1.12
H -3.15 0.25 0.25
H -1.97 2.30 -0.23
H -1.82 1.32 1.95

Product (Å), +16 kJ/mol from the start
C 1.80 1.61 -0.30
C 0.76 0.82 -0.14
C 0.89 -2.13 -0.38
C -0.22 -1.43 -0.15
C -0.28 0.04 0.02
Si -1.90 0.85 0.48
H 2.02 2.04 -1.27
H 2.45 1.84 0.53
H 0.85 -3.20 -0.49
H 1.85 -1.65 -0.46
H -1.17 -1.95 -0.07
H -2.92 0.52 -0.54
H -1.72 2.31 0.55
H -2.37 0.34 1.78

Bond lengths, start to saddle to product (Å; atoms in order): C2–C3 1.53, 2.11, 2.96